Isomers, calculated energies in kcal/mol (electronic energies, gas phase; best shapes found)

isomer,energy
C[C@H]1CN[C@@H](F)C1(C)C,0.0
CC(C)C(C)C/N=C\F,13.8 ± 0.6
CC(C)C(C)C/N=C/F,14.7 ± 0.6
CC(CF)C(C)(C)C=N,15.4 ± 0.6
C[C-]1C[NH2+]C(F)C1(C)C,79.2 ± 0.6

isomer,energy
O=C(S)N=C=S,0.0
N#CSSC=O,11.5 ± 0.4
O=CSN=C=S,16.8 ± 0.4
N#CSOC=S,38.4 ± 0.4
S=C=NOC=S,63.3 ± 0.4

isomer,energy
C=C(C1=CC(Br)CC1)C(C)C,0.0
C=C(C(=C=CBr)CC)C(C)C,32.5 ± 0.8
CCC(=C=CBr)[C@]1(C)C[C@H]1C,41.5 ± 0.8
C/C(=C1/C(=C/Br)C1C)C(C)C,44.1 ± 0.8

isomer,energy
C=C1SC(C)(Cl)CC1=N,0.0
C=C(C#N)SC(C)(C)Cl,6.6 ± 0.6
C=C(Cl)CC(=N)C(C)=S,16.5 ± 0.6
C=C(Cl)SC(=C)C(=C)N,26.8 ± 0.6
CC1(Cl)CC2=C(CN2)S1,34.5 ± 0.6

isomer,energy
S=CCCCl,0.0
S/C=C\CCl,0.4 ± 0.3
C=CC(S)Cl,3.4 ± 0.3

isomer,energy
C=C(N)C(=O)C(=O)Cl,0.0
CC(=N)C(=O)C(=O)Cl,0.4 ± 0.6
CC1=NC(O)(Cl)C1=O,15.0 ± 0.6